Lowest calculated barriers found (gas phase, no zero-point energy; products apart; ±0.018 eV)

NC1OCN1N

| product | reaction energy (eV) | barrier (eV) |
|---|---|---|
| C=O.N/C=N/N | 0.14 | 1.43 |
| C=NN.NC=O | -0.60 | 1.69 |
| C=O.N=CNN | 0.13 | 2.50 |